O=S(=O)(Cl)CF with 10 partners: lowest computed barriers found (gas phase, no zero-point energy; reactants and products apart; machine-learned potential, ±3 kJ/mol)

- hydroxyborane → O=[SH](Cl)(CF)OBO (barrier 115 kJ/mol, reaction energy -14 kJ/mol)
- dimethylamine → CN(C)S(=O)(=O)CF.Cl (barrier 120 kJ/mol, reaction energy -54 kJ/mol)
- ethanol → CCOS(=O)(=O)CF.Cl (barrier 166 kJ/mol, reaction energy -50 kJ/mol)
- hydroxylamine → NOS(=O)(O)(Cl)CF (barrier 166 kJ/mol, reaction energy 135 kJ/mol)
- acetic acid → CC1(O)OS(=O)(Cl)(CF)O1 (barrier 173 kJ/mol, reaction energy 158 kJ/mol)
- silane → O=[SH](Cl)(CF)O[SiH3] (barrier 177 kJ/mol, reaction energy 73 kJ/mol)
- water → Cl.O=S(=O)(O)CF (barrier 179 kJ/mol, reaction energy -31 kJ/mol)
- nitrone → CN(CS(=O)(=O)Cl)OCF (barrier 192 kJ/mol, reaction energy -101 kJ/mol)
- boron trifluoride → FB(F)Cl.O=S(=O)(F)CF (barrier 198 kJ/mol, reaction energy 42 kJ/mol)
- 1,3-butadiene → C=CC(C)OS(=O)(Cl)=CF (barrier 228 kJ/mol, reaction energy 150 kJ/mol)